Computed reactions, easiest found (gas phase, no zero-point energy; products apart; from a machine-learned potential, ±0.02 eV)

reaction, reaction energy, barrier (eV)
CC[C@@H](N)[C@](O)([SiH3])Br >> Br.CCC(N)C(=O)[SiH3]  0.66  1.13
CC[C@@H](N)[C@](O)([SiH3])Br >> Br.CC/C(N)=C(\O)[SiH3]  0.82  1.56
CC[C@@H](N)[C@](O)([SiH3])Br >> CC/C=C(\O)Br.N[SiH3]  0.25  2.13
CC[C@@H](N)[C@](O)([SiH3])Br >> CC[C@@H](N)[C@H](Br)[SiH2]O  -1.79  2.47
CC[C@@H](N)[C@](O)([SiH3])Br >> C/C=C/C(O)([SiH3])Br.N  0.73  3.51